Lowest calculated barriers found (gas phase, no zero-point energy; reactants and products apart; closed-shell steps only; ±3 kJ/mol)

CC(CCCO)N(C)P

| product | barrier (kJ/mol) | reaction energy (kJ/mol) | kind |
|---|---|---|---|
| C=CCCCO.CNP | 310 | 80 |  |
| CCCC(C)N(C)PO | 384 | -120 |  |
| C=O.CCC(C)N(C)P | 386 | 79 | loss of formaldehyde |

* * *

C#C/C(C=C)=C/N

| product | barrier (kJ/mol) | reaction energy (kJ/mol) | kind |
|---|---|---|---|
| C#C/C(C=N)=C/C | 129 | 1 | [1,5] hydrogen shift |
| C#CC1=CCC1N | 232 | 56 | ring closure (ring of 4) |
| C=C=C(C=C)C=N | 353 | 3 | [1,5] hydrogen shift |

* * *

NC1CP1N.O=C=C(S)C=O

| product | barrier (kJ/mol) | reaction energy (kJ/mol) | kind |
|---|---|---|---|
| N[C@@H]1CP1NC(=O)[C@@H](S)C=O | 143 | -138 | addition |
| N[C@@H]1C[C@H](C(S)=C=O)OP1N | 195 | -187 |  |

* * *

C1CN2CC1N2.OCC1=NCC1

| product | barrier (kJ/mol) | reaction energy (kJ/mol) | kind |
|---|---|---|---|
| C1CN2CC1N2.C=CC(=N)CO | 297 | -49 |  |